Calculated reactions, lowest barriers found (electronic energies, gas phase; products apart)

product, barrier, reaction energy (kcal/mol)

From CC(Cl)N1OCC1=O
C/C=N/OCC(=O)Cl	32 ± 1	-8 ± 1
C=O.CC(Cl)N=C=O	45 ± 2	-30 ± 1  (retro-[2+2] cycloaddition)
C=CCl.OC1=NOC1	61 ± 1	+37 ± 1
C/C(Cl)=N\OCC=O	71 ± 1	+3 ± 1